Computed reactions, easiest found (electronic energies, gas phase; products apart; closed-shell steps only; machine-learned potential)

**C#C/C(C)=C(\F)C(C)N=O**

| product | reaction energy (kcal/mol) | barrier (kcal/mol) | kind |
|---|---|---|---|
| C#CC(C)=C=C(C)N=O.F | +20.4 ± 0.7 | 69.8 ± 0.7 | loss of hydrogen fluoride |
| C=C=C(C)[C@@]1(F)C[C@H]1N=O | +7.0 ± 0.7 | 86.4 ± 0.7 |  |

**O=C=C1CCN1**

| product | reaction energy (kcal/mol) | barrier (kcal/mol) | kind |
|---|---|---|---|
| [O-]C1=C=[NH+]CC1 | -7.7 ± 0.4 | 40.0 ± 0.4 | [1,2] shift of a group |
| N=C1CCC1=O | -27.2 ± 0.4 | 45.0 ± 2.0 | [1,3] shift of a group |
| C=C1NCC1=O | -19.2 ± 0.4 | 48.9 ± 2.0 | [1,3] shift of a group |